Isomers, calculated energies in kcal/mol (electronic energies, gas phase; best shapes found; machine-learned potential)

isomer,energy
CC1(C)OCCO1,0.0
C=C(C)OC(C)O,4.4 ± 0.3
C=C(C)OCCO,13.0 ± 0.3

isomer,energy
C=C(N)/C(=N/C(C)O)C(C)=N,0.0
C[C@@H]1CC(=N)C([C@@H](C)NO)=N1,19.7 ± 0.8
C=C(N)C(/N=C/C)=C(\C)NO,37.8 ± 0.8
C=C(N)[C@@]1(/N=C/C)C[C@H]1NO,56.4 ± 0.8
C/C(=[NH+]\O)C1=C(N)CC(C)[N-]1,59.5 ± 2.2